Calculated reaction path (gas phase, no zero-point energy; machine-learned potential, ±0.6 kcal/mol)

CCC1(S)CN=C1C → C=N/C(C)=C(/S)CC (ring opening)

Reactant (Å):
C 0.95 1.34 -1.83
C 0.96 0.39 -0.64
C -0.43 0.04 -0.12
S -1.49 -0.79 -1.33
C -1.19 1.19 0.61
N -1.07 0.41 1.88
C -0.48 -0.55 1.27
C 0.01 -1.84 1.81
H 0.42 2.26 -1.58
H 0.45 0.89 -2.69
H 1.96 1.60 -2.12
H 1.51 0.84 0.19
H 1.48 -0.54 -0.91
H -0.65 -1.79 -1.60
H -0.67 2.14 0.65
H -2.22 1.34 0.32
H -0.48 -2.67 1.30
H 1.08 -1.94 1.65
H -0.20 -1.90 2.87

Transition state (Å), 34.8 kcal/mol above it:
C 0.97 1.38 -1.76
C 1.09 0.38 -0.61
C -0.22 -0.28 -0.21
S -0.88 -1.41 -1.39
C -0.97 1.43 0.86
N -0.60 0.55 1.85
C -0.48 -0.58 1.18
C -0.64 -1.93 1.79
H 0.35 2.22 -1.47
H 0.53 0.92 -2.65
H 1.96 1.75 -2.04
H 1.50 0.88 0.27
H 1.79 -0.41 -0.90
H 0.12 -1.37 -2.29
H -0.63 2.46 0.92
H -1.90 1.26 0.34
H -1.62 -2.35 1.56
H 0.11 -2.63 1.42
H -0.56 -1.83 2.87

Product (Å), at 0.4 kcal/mol:
C 0.59 1.14 -2.00
C 1.20 0.36 -0.83
C 0.26 -0.66 -0.23
S -0.08 -2.08 -1.24
C -0.63 1.69 1.43
N -0.12 0.58 1.80
C -0.33 -0.55 0.97
C -1.18 -1.59 1.63
H -0.25 1.75 -1.66
H 0.23 0.47 -2.77
H 1.33 1.80 -2.44
H 1.53 1.04 -0.05
H 2.09 -0.17 -1.18
H 1.15 -2.21 -1.73
H -0.47 2.57 2.05
H -1.22 1.80 0.52
H -2.23 -1.30 1.61
H -1.07 -2.55 1.14
H -0.88 -1.68 2.68

Changing bonds at start, saddle and product (Å; atoms numbered as listed): C3–C5 1.56, 2.15, 3.01